Computed reactions and their energies (gas phase, electronic energies; products apart; closed-shell steps only; machine-learned potential)

reaction, reaction energy (kcal/mol)
CS(=O)C(=N)CCN>>C=C(N)S(C)=O.C=N  25.8 ± 0.6
CS(=O)C(=N)CCN>>[CH2-][S+](O)C(=N)CCN  31.0 ± 0.6
CS(=O)C(=N)CCN>>C[S+](O)[C-](N)CC=N  31.0 ± 0.6
N=CCBr>>N/C=C/Br  3.2 ± 0.3
N=CCBr>>BrC1CN1  17.7 ± 0.3
N=CCBr>>Br.C=C=N  23.9 ± 0.3
N=CCBr>>Br.C1=NC1  44.1 ± 0.3
N=CCBr>>C#N.CBr  8.0 ± 0.3
N=CCBr>>N#CCBr.[H][H]  20.0 ± 0.3
C#CCCC(=N)OC(F)(F)F>>C=C=CNC(=C)OC(F)(F)F  16.1 ± 0.8
C#CCCC(=N)OC(F)(F)F>>C#CC/C=C(/N)OC(F)(F)F  9.5 ± 0.8
C#CCCC(=N)OC(F)(F)F>>C=C1CC1C(=N)OC(F)(F)F  3.9 ± 0.8
C#CCCC(=N)OC(F)(F)F>>N=C1CC/C(=C/C(F)(F)F)O1  -30.1 ± 0.8
CP(C)C(=N)CC(C)(C)C>>C=C(C)C.C=C(N)P(C)C  24.8 ± 0.7
CP(C)C(=N)CC(C)(C)C>>C.CP1N=C1CC(C)(C)C  22.6 ± 0.7
CP(C)C(=N)CC(C)(C)C>>CC(C)(C)C.CP(C)C#N  0.6 ± 0.7
COCC(C)=N>>C=C(C)N.C=O  12.0 ± 0.4
COCC(C)=N>>CO/C=C(\C)N  4.9 ± 0.4
COCC(C)=N>>C=C(N)COC  3.6 ± 0.4
COCC(C)=N>>CC1=NC1.CO  38.1 ± 0.4
COCC(C)=N>>CC1(N)COC1  7.0 ± 0.4
COCC(C)=N>>CC#N.COC  7.4 ± 0.4
COCC(C)=N>>C.COCC#N  7.9 ± 0.4
C=CCC(=N)c1ccc(C)cc1>>CC1=C[C@@H]2C[C@H]3CC(=N)C2=C[C@@H]13  59.9 ± 0.8
C#CCC(=N)c1ccc(C#N)cc1>>C=C=C.N#Cc1ccc(C#N)cc1  9.8 ± 0.9
C#CCC(=N)c1ccc(C#N)cc1>>N#CC1=CCC2(C=C=CC2=N)C=C1  63.7 ± 2.2
CSC(=N)CCC(=O)O>>CSC1=NC(O)(O)CC1  4.5 ± 0.6
CSC(=N)CCC(=O)O>>CNC(=S)CCC(=O)O  -8.9 ± 0.6
CSC(=N)CCC(=O)O>>CSC(=N)CC=C(O)O  24.3 ± 0.6
CSC(=N)CCC(=O)O>>CCC(=N)SC.O=C=O  -5.0 ± 0.6
CSC(=N)CCC(=O)O>>CCC(=O)O.CSC#N  13.0 ± 0.6